Lowest calculated barriers found (gas phase, electronic energies; products apart; closed-shell steps only; machine-learned potential)

Reactant: O=C1CC(=O)C(=O)S1
Product: O=C=CC(=O)C(=O)S
Barrier: 57.5 ± 0.6 kcal/mol
Reaction energy: 11.9 ± 0.6 kcal/mol

Reactant: O=C1CC(=O)C(=O)S1
Product: O=C1CC(=O)C(=S)O1
Barrier: 57.9 ± 0.6 kcal/mol
Reaction energy: 6.2 ± 0.6 kcal/mol

Reactant: O=C1CC(=O)C(=O)S1
Product: O=C1CC(=S)OC1=O
Barrier: 58.6 ± 0.6 kcal/mol
Reaction energy: 10.0 ± 0.6 kcal/mol

Reactant: O=C1CC(=O)C(=O)S1
Product: O=C1C=C(O)SC1=O
Barrier: 67.7 ± 0.6 kcal/mol
Reaction energy: 8.7 ± 0.6 kcal/mol

Reactant: O=C1CC(=O)C(=O)S1
Product: C=C1OC(=O)C(=O)S1
Barrier: 68.2 ± 0.6 kcal/mol
Reaction energy: 9.6 ± 0.6 kcal/mol

Reactant: O=C1CC(=O)C(=O)S1
Product: O=C1C=C(O)C(=O)S1
Barrier: 69.3 ± 0.6 kcal/mol
Reaction energy: -5.7 ± 0.6 kcal/mol

Reactant: O=C1CC(=O)C(=O)S1
Product: O=C=C1CC(=O)SO1
Barrier: 71.2 ± 2.1 kcal/mol
Reaction energy: 47.3 ± 0.6 kcal/mol

Reactant: O=C1CC(=O)C(=O)S1
Product: O=C=CC=O.O=C=S
Barrier: 76.7 ± 2.1 kcal/mol
Reaction energy: 11.0 ± 0.6 kcal/mol

Reactant: O/N=C1\CC(S)CO1
Product: ON[C@@]12C[C@@H](CO1)S2
Barrier: 49.3 ± 0.6 kcal/mol
Reaction energy: 22.8 ± 0.6 kcal/mol

Reactant: O/N=C1\CC(S)CO1
Product: [O-]/[NH+]=C1\CC(S)CO1
Barrier: 58.0 ± 0.6 kcal/mol
Reaction energy: 15.1 ± 0.6 kcal/mol

Reactant: O/N=C1\CC(S)CO1
Product: O/N=C1\C=CCO1.S
Barrier: 71.3 ± 0.6 kcal/mol
Reaction energy: 17.7 ± 0.6 kcal/mol